Calculated reaction path (gas phase, no zero-point energy; ±0.6 kcal/mol)

CC(C)NCOC(=S)S → CC(C)NCSC(=O)S ([1,3] shift of a group)

Start (Å)
C -1.18 -1.22 1.91
C -0.68 -0.27 0.83
C -0.87 1.18 1.26
N 0.73 -0.56 0.60
C 1.39 0.16 -0.41
O 0.71 -0.07 -1.71
C 1.17 0.59 -2.76
S 2.42 1.63 -2.81
S 0.25 0.23 -4.21
H -2.24 -1.06 2.09
H -1.05 -2.26 1.60
H -0.64 -1.06 2.83
H -1.26 -0.43 -0.08
H -0.30 1.38 2.17
H -1.92 1.37 1.46
H -0.55 1.88 0.49
H 0.89 -1.55 0.51
H 1.37 1.23 -0.24
H 2.42 -0.17 -0.53
H -0.60 -0.63 -3.63

Saddle point (Å), 19 kcal/mol above the start
C -0.81 -1.41 2.04
C -0.56 -0.44 0.91
C -0.92 0.99 1.27
N 0.85 -0.55 0.50
C 1.54 0.39 -0.04
O 0.00 0.42 -1.92
C 0.72 0.69 -2.89
S 2.34 1.18 -2.87
S 0.02 0.55 -4.54
H -1.87 -1.42 2.29
H -0.53 -2.43 1.77
H -0.25 -1.12 2.93
H -1.13 -0.73 0.02
H -0.28 1.36 2.06
H -1.95 1.01 1.62
H -0.85 1.65 0.40
H 1.21 -1.49 0.44
H 1.20 1.40 -0.02
H 2.52 0.17 -0.45
H -1.19 0.14 -4.13

Product (Å), -11 kcal/mol from the start
C -0.05 -1.69 1.75
C -0.07 -0.49 0.81
C -0.89 0.65 1.39
N 1.31 -0.06 0.59
C 1.55 0.80 -0.52
O -0.97 1.53 -1.84
C -0.38 0.74 -2.53
S 1.23 0.08 -2.20
S -1.01 0.09 -4.06
H -1.06 -2.03 1.95
H 0.51 -2.52 1.32
H 0.41 -1.41 2.69
H -0.52 -0.80 -0.14
H -0.47 0.95 2.35
H -1.92 0.32 1.54
H -0.91 1.51 0.73
H 1.92 -0.87 0.55
H 0.92 1.69 -0.47
H 2.60 1.09 -0.55
H -2.14 0.81 -3.98

Changing bonds at start, saddle and product (Å; atoms numbered as listed): C5-O6 1.48, 2.42, 2.93; C5-S8 3.00, 3.05, 1.86